Calculated reactions, lowest barriers found (gas phase, electronic energies; relative to separate molecules; ±0.8 kcal/mol)

Start: C1=C[C@@H]2S[C@@H]2N1.NC/C=N\F

| product | barrier (kcal/mol) | reaction energy (kcal/mol) | kind |
|---|---|---|---|
| NC[C@@H](NF)[C@H]1C=N[C@H]2S[C@@H]12 | 42.5 | -16.4 | addition |